Computed reactions and barriers (electronic energies, gas phase; products apart; machine-learned potential, ±1.5 kJ/mol)

N([CH2:3][N:2]=[CH2:1])=[O:4]>>N(=[CH2:3])[OH:4].[CH:1]#[N:2]
broken C1–H5, N2–C3; formed O4–H5
barrier 155 kJ/mol   reaction energy -60 kJ/mol

C=N[CH2:1][N:2]=O>>C=N/[CH:1]=[NH+:2]/[O-]
broken C1–H3; formed N2–H3
barrier 199 kJ/mol   reaction energy -52 kJ/mol

C=N[CH2:1]N=[O:2]>>C=N/[CH:1]=N/[OH:2]
broken C1–H3; formed O2–H3
barrier 237 kJ/mol   reaction energy -81 kJ/mol

N([CH2:3][N:2]=[CH2:1])=[O:4]>>N1=[CH:3][NH:2][CH2:1][O:4]1
broken C3–H5; formed C1–O4, N2–H5
barrier 248 kJ/mol   reaction energy -125 kJ/mol